Loss of acetic acid, calculated (gas phase, no zero-point energy; products apart; closed-shell steps only; from a machine-learned potential, ±0.7 kcal/mol)

(reaction energy; kcal/mol)
C=CC(N)C(=O)OC(C)=O>>C=CC(N)=C=O.CC(=O)O  26
CC(=O)ON(CN)CCS>>CC(=O)O.NC/N=C/CS  -22
CC(=O)ON(CN)CCS>>CC(=O)O.N/C=N/CCS  -32
CC(=O)ON(CN)CCS>>CC(=O)O.NC/N=C\CS  -17
CC1=C[C@]1(F)O[C@@H](C)O>>CC(=O)O.CC1=C(F)C1  5
CC1=C[C@]1(F)O[C@@H](C)O>>CC(=O)O.CC1C=C1F  8
CC(=O)ON(CN)CCS>>CC(=O)O.N/C=N\CCS  -30